Isomers, calculated energies in kcal/mol (gas phase, electronic energies; best shapes found; machine-learned potential)

| isomer | energy |
|---|---|
| C[Si]1(Cl)OCNS1 | 0.0 |
| Cl[SiH]1CSNCO1 | 24.2 ± 0.5 |
| ClC[SiH]1OCNS1 | 45.1 ± 0.5 |
| C=NS[SiH](O)CCl | 48.6 ± 0.5 |
| Cl[SiH]1COCNS1 | 49.5 ± 0.5 |
| ClC[Si-]1OC[NH2+]S1 | 84.3 ± 0.5 |
| S=NCO[SiH2]CCl | 97.6 ± 2.1 |
| SNCO/[SiH]=C/Cl | 107.2 ± 0.5 |

| isomer | energy |
|---|---|
| C=C(C(C)=O)C(=O)F | 0.0 |
| C=C1CC(F)=C(O)O1 | 31.5 ± 0.6 |
| CC(=O)CC(F)=C=O | 33.5 ± 0.6 |
| C[C@@]12C[C@]1(F)C(=O)O2 | 35.5 ± 0.6 |

| isomer | energy |
|---|---|
| C[C@@]1(Cl)O[C@H]2CC[C@@H]1S2 | 0.0 |
| C[C@]12C[C@H](CO1)S[C@@H]2Cl | 2.6 ± 0.6 |
| C[C@@H]1C[C@@H]2CO[C@@]1(Cl)S2 | 5.2 ± 0.6 |
| C[C@@]1(Cl)OC[C@H]2C[C@@H]1S2 | 15.0 ± 0.6 |

| isomer | energy |
|---|---|
| C=CC#CC(C)(C#N)CC | 0.0 |
| CC=C=C1[C@@H](C)[C@@]1(C)C#N | 11.9 ± 0.7 |
| CC=C=C1CC1(C#N)CC | 13.8 ± 0.7 |

| isomer | energy |
|---|---|
| C/C=C/C#CC(N)=O | 0.0 |
| CC1C=C=CC(=O)N1 | 17.5 ± 0.6 |
| CC(N)C=C=C=C=O | 27.5 ± 0.6 |
| CC([NH3+])C#CC#C[O-] | 64.4 ± 0.6 |

| isomer | energy |
|---|---|
| C#C/C(CS)=N\N | 0.0 |
| C=C1NN/C1=C\S | 2.4 ± 0.5 |
| C#C/C(=C/S)NN | 10.5 ± 0.5 |
| C#C[C-](CS)[NH+]=N | 20.1 ± 0.5 |

| isomer | energy |
|---|---|
| SC1=CC2(NN2)SC1 | 0.0 |
| CS[C@@]12NC(=S)[C@@H]1N2 | 3.3 ± 0.6 |
| C#CSNC(=N)SC | 4.3 ± 0.6 |
| CSC(=C=C=S)NN | 7.1 ± 0.6 |
| CSC1(C=C=S)NN1 | 21.4 ± 0.6 |

| isomer | energy |
|---|---|
| OCC(C=[OH+])c1ccc(F)cc1 | 0.0 |
| [OH+]=C[C@@]12C=C[C@@]3(F)C[C@@H]1[C@@H]2CO3 | 18.3 ± 0.8 |
| OC[C@@H]1C2=C[CH+][C@]3(F)[C@H]([C@H]1O)[C@H]23 | 61.7 ± 0.8 |

| isomer | energy |
|---|---|
| N#C[SiH2]/C=C/OC(=O)F | 0.0 |
| O=C(F)O/C=N/C1=C[SiH2]1 | 45.8 ± 0.6 |
| O=C(F)O[C@@H]1N=C2[SiH2][C@H]21 | 84.5 ± 0.6 |

| isomer | energy |
|---|---|
| N[C@@H]1C[C@@H](C=O)CS1 | 0.0 |
| NC1CC(CS)=CO1 | 10.7 ± 0.6 |
| N=CCC(C=O)CS | 13.8 ± 0.6 |